[R]CCN (loss of hydrogen): computed barriers against R (gas phase, electronic energies; products apart; closed-shell steps only; lowest routes found)

R = chloro: NCCCl → N=CCCl.[H][H]

R,barrier / kcal/mol,reaction energy / kcal/mol
trimethylsilyl,102.3 ± 0.5,+27.0 ± 0.5
ethyl,104.8 ± 0.4,+29.1 ± 0.3
H,104.8 ± 0.2,+28.9 ± 0.2
tert-butyl,104.8 ± 0.5,+28.6 ± 0.5
fluoromethyl,105.4 ± 0.3,+29.8 ± 0.3
chloromethyl,105.5 ± 0.4,+29.9 ± 0.3
dimethylphosphino,105.9 ± 0.5,+28.2 ± 0.4
methoxymethyl,106.6 ± 0.4,+29.4 ± 0.4
chloro,108.3 ± 0.3,+32.2 ± 0.3
hydroxymethyl,109.0 ± 0.4,+29.3 ± 0.3
difluoromethyl,109.5 ± 0.5,+31.3 ± 0.4